Computed reactions, easiest found (electronic energies, gas phase; products apart; closed-shell steps only)

From CCN(C)C(N)NN

| product | barrier (kcal/mol) | reaction energy (kcal/mol) |
|---|---|---|
| CCN(C)/C=N/N.N | 58.4 ± 0.6 | 3.4 ± 0.6 |

From CC/C(=C/C=O)C(C)F

| product | barrier (kcal/mol) | reaction energy (kcal/mol) |
|---|---|---|
| CCC(/C=C\O)=C(/C)F | 33.1 ± 0.6 | 5.5 ± 0.6 |
| CCC(/C=C\O)=C(\C)F | 39.6 ± 0.7 | 5.4 ± 0.6 |
| CC[C@]1(/C=C\O)C[C@@H]1F | 58.0 ± 0.6 | 22.0 ± 0.6 |
| CCC(/C=C\OC)=C\F | 75.7 ± 0.7 | 22.0 ± 0.6 |
| CCC1=C[C@H](O)C[C@H]1F | 82.2 ± 0.7 | -5.2 ± 0.6 |
| CCC1=CC(=O)C1C.F | 82.5 ± 0.7 | 12.0 ± 0.7 |
| C/C=C(\C=C\O)C(C)F | 89.6 ± 0.6 | 7.5 ± 0.6 |

From CC/C=C(/CC)CN

| product | barrier (kcal/mol) | reaction energy (kcal/mol) |
|---|---|---|
| C=C(/C=C\C)CC.N | 57.7 ± 0.6 | 11.8 ± 0.6 |
| C=C(/C=C/C)CC.N | 58.6 ± 0.6 | 8.2 ± 0.6 |
| C=C(CC)C(N)CC | 72.4 ± 2.1 | -1.6 ± 0.6 |
| CCCC1(CC)CN1 | 76.7 ± 0.6 | 7.3 ± 0.6 |